Computed reactions and their energies (gas phase, no zero-point energy; relative to separate molecules; machine-learned potential, ±0.04 eV)

product, reaction energy (eV)

**C=C(C)C1CO1.FC([SiH3])S**
C/C(=C/CO)CSC(F)[SiH3]	-1.43
C=C(C)CCO[SiH2]C(F)S	-2.84
CC(C)(S[C@@H](F)[SiH3])[C@@H]1CO1	-1.02  (addition)

**C#CCC(=C)Cl.N/C(F)=C/C=S**
C=C(Cl)C/C=C/C(C=S)C(=N)F	-1.51  (addition)
C#CC[C@@](C)(Cl)[C@@H](C=S)C(=N)F	-0.96  (addition)
C#CC[C@@](C)(Cl)[C@H](C=S)C(=N)F	-1.02  (addition)
C=C(Cl)CC(=C)C(C=S)C(=N)F	-1.51  (addition)
C=C(Cl)CC#CS/C=C\C(N)F	-0.57  (addition)
C#CC[C@@H](Cl)C[C@H](C=S)C(=N)F	-0.97  (addition)